Reactions found by calculation (electronic energies, gas phase; reactants and products apart)

NC1=CO[CH2:1][CH:2]1[F:3] → Nc1co[cH:1][cH:2]1.[FH:3] (loss of hydrogen fluoride): broken C1–H4, C2–F3; formed F3–H4; barrier 199 ± 2 kJ/mol; energy change -15 ± 2 kJ/mol

NC1=[CH:1]OC[CH:2]1[F:3] → NC1=[CH:2]CO[CH:1]1[F:3] ([1,3] shift of a group): broken C2–F3; formed C1–F3; barrier 205 ± 2 kJ/mol; energy change -38 ± 2 kJ/mol

N[C:1]1=C[O:2][CH2:3]C1F → N[C@@:1]1(C=[O:2])[C@@H](F)[CH2:3]1 ([1,3] shift of a group): broken O2–C3; formed C1–C3; barrier 248 ± 9 kJ/mol; energy change 39 ± 2 kJ/mol

NC1=C[O:1][CH2:2][CH:3]1F → N/C(C=[O:1])=[C:3](\F)[CH3:2] (rearrangement): broken O1–C2, C3–H4; formed C2–H4; barrier 301 ± 2 kJ/mol; energy change -39 ± 2 kJ/mol

F[CH:3]1COC=[C:2]1[NH2:1] → F[CH2:3]COC=[C:2]=[NH:1] (rearrangement): broken N1–H4, C2–C3; formed C3–H4; barrier 472 ± 2 kJ/mol; energy change 134 ± 2 kJ/mol


C/[N:3]=N/C1=[CH:4]S1.COC1(F)[CH2:1][S:2]1 → CO[C@@]1(F)[CH2:1][C@H:4]2SC2=N[N:3](C)[S:2]1 (two become one): broken C1–S2; formed C1–C4, S2–N3; barrier 164 ± 4 kJ/mol; energy change -242 ± 4 kJ/mol

C/[N:2]=N/C1=[CH:3]S1.COC1(F)S[CH2:1]1 → CO[C@]1(F)S[C@@H:1]1[C@H:3]1S/C1=N/[NH:2]C (addition): broken C1–H4; formed C1–C3, H4–N2; barrier 178 ± 9 kJ/mol; energy change -215 ± 4 kJ/mol